Calculated reactions, lowest barriers found (gas phase, no zero-point energy; reactants and products apart; closed-shell steps only; machine-learned potential, ±3 kJ/mol)

Reactant: S=C1ON=C2NC=CC2O1
Product: O=C=S.O=Nc1ccc[nH]1
Barrier: 93 kJ/mol
Reaction energy: -86 kJ/mol

Reactant: S=C1ON=C2NC=CC2O1
Product: O=C1C=CN/C1=N/OC=S
Barrier: 262 kJ/mol
Reaction energy: 5 kJ/mol

Reactant: OC1=CON1.[O-]C1=CC[NH+]=N1
Product: O=C1NO[C@H]1[C@@H]1CNN=C1O
Barrier: -47 kJ/mol
Reaction energy: -333 kJ/mol

Reactant: C=C(F)[C@H]1CC[C@](C)(N)C1
Product: C=C(F)C1CC=C(C)C1.N
Barrier: 306 kJ/mol
Reaction energy: 59 kJ/mol

Reactant: C=C(F)[C@H]1CC[C@](C)(N)C1
Product: C[C@@]1(F)C[C@]2(N)CC[C@H]1C2
Barrier: 403 kJ/mol
Reaction energy: -63 kJ/mol

Reactant: C=C(F)[C@H]1CC[C@](C)(N)C1
Product: C=C(F)C(CC)CC(C)=N
Barrier: 405 kJ/mol
Reaction energy: 39 kJ/mol

Reactant: C=C(F)[C@H]1CC[C@](C)(N)C1
Product: C=C(N)CCC(C)C(=C)F
Barrier: 416 kJ/mol
Reaction energy: 56 kJ/mol

Reactant: NOC1SC[SiH2]C1=S
Product: NC1(C=O)[SiH2]CSS1
Barrier: 138 kJ/mol
Reaction energy: -213 kJ/mol

Reactant: NOC1SC[SiH2]C1=S
Product: NOC1=C(S)[SiH2]CS1
Barrier: 199 kJ/mol
Reaction energy: -24 kJ/mol

Reactant: NOC1SC[SiH2]C1=S
Product: S=C1[C@H]2ON[Si@@H]1CS2.[H][H]
Barrier: 236 kJ/mol
Reaction energy: 66 kJ/mol